Retro-[4+2] cycloaddition, calculated (electronic energies, gas phase; products apart; closed-shell steps only; ±0.6 kcal/mol)

reaction energy, barrier in kcal/mol
C[C@H]1C[C@H](N)C=C=N1 → C=CC.N#C/C=C/N: -22.3, 20.6
CCC1CC=CNO1 → C=CC=N.CCC=O: -11.2, 28.2
CC#CC1COC(C)=C=N1 → C=O.CC#C/C=N/C#CC: 6.8, 36.0
C=C1OC(OC)=NC(F)(P)S1 → C=C=S.COC(=O)/N=C(\F)P: 15.1, 36.3
C[C@H]1C[C@H](N)C=C=N1 → C#C/N=C/C.C=CN: 20.1, 39.2
CC1=C(F)OCCC1F → C/C(=C\F)C(=O)F.C=C: 17.4, 47.4
CC1(F)CCC=C=C1Cl → C#C/C(Cl)=C(\C)F.C=C: 21.6, 49.0
C[C@H]1C=N[C@@H](C)SC1 → C/C=C/N=C/C.C=S: 42.7, 50.3
CC1=C(F)OCCC1F → C/C(=C/F)C(=O)F.C=C: 21.1, 52.1
CC1(F)CCC=C=C1Cl → C=C(C)F.C=CC#CCl: 23.3, 55.5
CC1(C)CSC=C(F)C1 → C=C(C)C.C=C(F)C=S: 43.0, 56.1
CCC1(C)C=CN(C)NC1=S → CC/C(C)=C\C=N\C.N=C=S: 2.6, 57.4